Retro-[2+2] cycloaddition: 12 computed examples (gas phase, electronic energies; products apart; closed-shell steps only)

(barrier, reaction energy; kJ/mol)
- O=C1COC2(ONS2)O1 → N=S.O=C1COC(=O)O1: 107 ± 3, -128 ± 9
- N#CC1CN=[N+]1[BH-]1CCC1=O → C=CC#N.N#[N+][BH-]1CCC1=O: 164 ± 9, -144 ± 3
- C=CCN1COC1OCC → C=CC/N=C/OCC.C=O: 170 ± 3, 4 ± 3
- C[C@H]1O[C@@H]2C(=O)O[C@H]12 → CC1C=CO1.O=C=O: 196 ± 1, -59 ± 1
- CCOC1(S)CC(=N)N1 → C=C(S)OCC.N=C=N: 202 ± 3, 73 ± 3
- C[C@H]1C(CF)=N[C@@H]1[SiH3] → C/C=C/[SiH3].N#CCF: 214 ± 9, 4 ± 2
- C=NC1(C)CC=N1 → C#N.C=NC(=C)C: 249 ± 2, 11 ± 2
- CC[C@H]1CN[C@H]1C=S → C=N.CC/C=C\C=S: 268 ± 9, 51 ± 2
- CC1=C(F)[C@H]2CS[C@@H]12 → C=S.CC1=C(F)C=C1: 272 ± 2, 291 ± 2
- CC(=N)[C@@]1(Cl)N[C@H](C)N1 → CC(=N)C(=N)Cl.CC=N: 286 ± 3, 27 ± 3
- CCC1CO/C1=C\N → C=O.CCC=C=CN: 301 ± 3, 111 ± 2
- O=C(O)C1C=CO1 → C#C.O=CC(=O)O: 333 ± 1, 79 ± 1